Ring closure (ring of 5): 5 computed examples (gas phase, no zero-point energy; closed-shell steps only; machine-learned potential)

reaction energy, barrier in kcal/mol
N/N=C(\N=C=O)C1=C(N)NC1 | NC1=C(C2=N[NH2+]C([O-])=N2)CN1 | -2 ± 1 | 0 ± 1
C=C(NNC)C(O)=C=C=N | CN/[NH+]=C1\CC([NH-])=C=C1O | 5 ± 1 | 38 ± 1
C=C(NNC)C(O)=C=C=N | CN/[NH+]=C1/CC([NH-])=C=C1O | 5 ± 1 | 38 ± 1
CC/C(C)=C\C(=C=N)CF | CCC1(C)C=C(CF)[C]N1 | 9 ± 1 | 45 ± 1
CCC(=O)OC#CSC#N | CCC(=O)OC1=[C-][S+]=C=N1 | 40 ± 2 | 69 ± 1